Calculated reactions (electronic energies, gas phase; relative to separate molecules)

CN(C(=O)SF)[NH+:3]1[BH2-:1][O:2]1>>CN(C(=O)SF)[NH:3][BH:1][OH:2]
broken B1-H4, O2-N3; formed O2-H4
activation energy 1.35 ± 0.09 eV

O=C(SF)[N:3]([NH+:2]1[BH2-][O:1]1)[CH3:4]>>O=C(SF)[N:3]=[CH2:4].[BH2-]1[OH+:1][NH:2]1
broken N2-N3, C4-H5; formed O1-H5
activation energy 2.13 ± 0.03 eV

C[N:3]([NH+:2]1O[BH2-:1]1)[C:4](SF)=[O:5]>>C/[N:3]=[N:2]\O[BH2:1].FS[C:4][OH:5]
broken B1-N2, N2-H6, N3-C4; formed O5-H6
activation energy 3.00 ± 0.03 eV

C[CH:1]1[NH:2][O:3]1.NC[CH:4]1[CH2:5][C:6]1=O>>C[CH:1]=[O:3].NC[CH:4]=[CH2:5].O=[C:6]=[NH:2]
broken C1-N2, N2-O3, C4-C6, C5-C6; formed N2-C6
activation energy 0.89 ± 0.03 eV

C=[C:3]([O:2]C#[CH:1])[CH:4]1COCSN1>>C(=[CH2:1])=[O:2].C=[C:3]=[C:4]1COCSN1
broken O2-C3, C4-H5; formed C1-H5
activation energy 1.95 ± 0.03 eV

C=[C:3](C1COCSN1)[O:2]C#[CH:1]>>C=[C:3](C1COCSN1)[CH:1]=C=[O:2]
broken O2-C3; formed C1-C3
activation energy 2.57 ± 0.03 eV

C#COC(=C)[CH:1]1[CH2:2]OCS[NH:3]1>>C#COC(=C)/[CH:1]=[CH:2]/OCS[NH2:3]
broken C1-N3, C2-H4; formed N3-H4
activation energy 3.72 ± 0.03 eV

OC1NC[CH2:1][O:2][O:3]1>>OC(NC[CH:1]=[O:2])[OH:3]
broken C1-H4, O2-O3; formed O3-H4
activation energy 1.66 ± 0.09 eV

C1CO[O:3][CH:2]([OH:1])N1>>C(CO[OH:3])N[CH:2]=[O:1]
broken O1-H4, C2-O3; formed O3-H4
activation energy 1.72 ± 0.02 eV

C1C[NH:3][CH:2]([OH:1])OO1>>C(C[NH2:3])OO[CH:2]=[O:1]
broken O1-H4, C2-N3; formed N3-H4
activation energy 1.72 ± 0.02 eV

O[CH:1]1NCCO[O:2]1>>O[C:1]NCCO[OH:2]
broken C1-O2, C1-H3; formed O2-H3
activation energy 2.30 ± 0.02 eV